Easiest reactions found, calculated (gas phase, no zero-point energy; reactants and products apart; closed-shell steps only; from a machine-learned potential)

Start: CC/N=C\C(O)=C(C)C
  C/C=N/C=C(/O)C(C)C   barrier 36.5 ± 0.6 kcal/mol, ΔE -7.8 ± 0.6 kcal/mol  ([1,5] hydrogen shift)
  C=C.CC(C)=C(O)C=N   barrier 66.3 ± 0.7 kcal/mol, ΔE +11.5 ± 0.6 kcal/mol  (loss of ethylene)

---

Start: NC(=C=O)C=C=O
  NC1=CC(=O)C1=O   barrier 14.6 ± 0.5 kcal/mol, ΔE -24.1 ± 0.5 kcal/mol  (ring closure (ring of 4))
  NC(=O)C=C=C=O   barrier 49.5 ± 2.1 kcal/mol, ΔE -13.9 ± 0.5 kcal/mol  ([1,3] shift of a group)
  O=CC1=CC(=O)N1   barrier 61.7 ± 0.6 kcal/mol, ΔE -2.3 ± 0.5 kcal/mol

---

Start: BCC1CO1.C/C(O)=N\N
  BCC1CO1.CC(=O)NN   barrier 31.0 ± 0.7 kcal/mol, ΔE -11.3 ± 0.7 kcal/mol  (hydrogen shift, carried by another molecule)

---

Start: CC(/C=C/CBS)CCCl
  C[C@H](CCCl)[C@@H]1CCBS1   barrier 57.1 ± 0.7 kcal/mol, ΔE -17.0 ± 0.7 kcal/mol
  C[C@H](CCCl)[C@H]1CCBS1   barrier 58.4 ± 0.7 kcal/mol, ΔE -16.4 ± 0.7 kcal/mol
  C/C=C/CCBS.C=CCl   barrier 61.4 ± 0.7 kcal/mol, ΔE +28.3 ± 0.7 kcal/mol
  C=CC(C)/C=C/CBS.Cl   barrier 63.5 ± 0.7 kcal/mol, ΔE +21.0 ± 0.7 kcal/mol  (loss of hydrogen chloride)
  C/C=C\CCBS.C=CCl   barrier 64.1 ± 0.7 kcal/mol, ΔE +28.9 ± 0.7 kcal/mol